[1,5] hydrogen shift: 5 computed examples (electronic energies, gas phase; closed-shell steps only; from a machine-learned potential, ±0.6 kcal/mol)

barrier, reaction energy in kcal/mol
[NH+]#CCB(O)O>>N#CCB(O)[OH2+]  33  21
C=C(CCC)C1=C(N)CC1>>CCC/C(C)=C1\CCC1=N  33  -3
CPO/C(C)=C(\O)C#CO>>C=C(OPC)C(O)=C=CO  42  -8
C/C(=C\C#N)C(N)=O>>C=C(C=C=N)C(N)=O  66  26
C=C1C=C(N)NC1>>CC1=CC(N)=NC1  78  -13